Isomers by computed energy, kcal/mol (gas phase, electronic energies; best shapes found; machine-learned potential, ±0.7 kcal/mol)

isomer,energy
C=NC/C=C/Cl,0.0
Cl[C@@H]1CN2C[C@H]12,14.2
ClC[C@H]1[C@@H]2CN12,20.4

---

isomer,energy
CO/C=N/OC(=O)CC#N,0.0
CO/C=N/OC(=O)C=C=N,20.0
COC(N=O)C(=O)CC#N,30.7
CO/C=[NH+]/O/C([O-])=C\C#N,39.1

---

isomer,energy
CC(F)(F)[Br+][Al-]([Cl])([Cl])[Cl],0.0
FC(F)C[Br+][Al-]([Cl])([Cl])[Cl],1.0
FC(F)C[Cl+][Al-]([Cl])([Cl])[Br],3.2
FCC(F)[Br+][Al-]([Cl])([Cl])[Cl],10.6

---

isomer,energy
CC(=O)OCC(F)S(C)(=O)=O,0.0
C=C(O)OCC(F)S(C)(=O)=O,27.7
C=S(=O)(O)C(F)COC(C)=O,45.5
CC(=O)OCC(F)=S(C)(=O)O,51.5
CC1(O)OCC(F)=S(C)(=O)O1,66.2